Calculated reactions (electronic energies, gas phase; closed-shell steps only; ±3 kJ/mol)

Start: C/C=N\C#CNNC

| product | barrier (kJ/mol) |
|---|---|
| C/C=N\C=C=N.C=N | 155 |
| C=CN=C=CNNC | 217 |


Start: C[C@@H]1OCC(=S)O[C@H]1Br

| product | barrier (kJ/mol) |
|---|---|
| C[C@@H]1OC=C(S)O[C@H]1Br | 239 |
| C/C(=C\Br)OCC(=O)S | 251 |
| C=C(S)OC(Br)C(C)=O | 285 |
| CC(OCC=S)C(=O)Br | 293 |


Start: C=C1O[C@@H](C)[C@](C)(O)[C@@H](C)O1

| product | barrier (kJ/mol) |
|---|---|
| C=C[C@@](C)(O)[C@H](C)OC(C)=O | 183 |
| C.C=C1O[C@@H](C)C(=O)[C@@H](C)O1 | 384 |